Computed reactions, easiest found (electronic energies, gas phase; products apart)

reaction, barrier, reaction energy (eV)
CP/C(C)=C(/CN)CC(C)C -> CC(C)C[C@@]1(CN)[C@H](C)P1C | 2.21 ± 0.09 | -0.15 ± 0.03
CP/C(C)=C(/CN)CC(C)C -> CP[C@@H](C)[C@]1(CC(C)C)CN1 | 3.38 ± 0.03 | +0.45 ± 0.03
CP/C(C)=C(/CN)CC(C)C -> CP[C@@H](C)[C@]1(CN)C[C@H](C)C1 | 4.23 ± 0.03 | +0.20 ± 0.03
C/C(=C\S)O/C=N\C(=N)F -> C/C(=C\S)N/C(F)=N\C=O | 1.31 ± 0.03 | -0.60 ± 0.03
FC1N=CCN1 -> C1=NC=NC1.F | 1.73 ± 0.02 | +0.30 ± 0.02
FC1N=CCN1 -> F.c1c[nH]cn1 | 1.84 ± 0.02 | -0.42 ± 0.02
FC1N=CCN1 -> [C-]#[N+]C(F)NC | 3.26 ± 0.02 | +0.95 ± 0.02